Loss of ethane, calculated (electronic energies, gas phase; closed-shell steps only; ±0.6 kcal/mol)

barrier in kcal/mol
CCC(=N)C#CCCl | CC.N#CC#CCCl | 104.3
CC[C@@H](S)[C@H](C)CON | CC.CC(C=S)CON | 80.6
C#CC(S)(CC)CC=O | C#CC(=S)CC=O.CC | 80.6
CC[C@@](C)(O)[C@@H](O)CF | CC.CC(=O)C(O)CF | 87.3
CCC(S)C(C)=C(N)N | C/C(=C\S)C(=N)N.CC | 63.6
CCC(N)/C(Br)=C(/C)O | C/C(O)=C(\Br)C=N.CC | 111.8
C=C=N/C(=C/C)C(=O)CC | C=C=NC(=C=O)C=C.CC | 84.7
CC[C@@]1(NC)C[SiH2][C@@H](O)N1 | CC.CNC1=NC(O)[SiH2]C1 | 87.8
CCC(N)/C(Br)=C(/C)O | CC.CC(=O)/C(Br)=C/N | 56.5
C=C/C(=C/NO)CCC | C=CC(=C)/C=N/O.CC | 68.5